Calculated reaction path (electronic energies, gas phase; ±0.6 kcal/mol)

C[S-].O=C/C=C/CCl → C=CC(C=O)SC.[Cl-]

16
reactant, positions in Å
C 1.22 0.22 -0.10
C 0.22 0.99 0.37
C -0.83 1.56 -0.51
O -0.84 1.37 -1.73
C 2.19 -0.41 0.80
Cl 3.91 0.20 0.55
H 1.26 -0.01 -1.16
H 0.15 1.24 1.42
H -1.44 2.34 -0.05
H 1.97 -0.21 1.85
H 2.29 -1.49 0.65
C -1.82 -1.29 -0.50
S -2.33 -0.09 0.74
H -2.53 -2.11 -0.55
H -1.76 -0.80 -1.48
H -0.83 -1.70 -0.27

16
transition state, 5.3 kcal/mol above the reactant
C 1.09 -0.02 -0.11
C 0.13 0.90 0.30
C -0.69 1.65 -0.67
O -0.74 1.41 -1.87
C 1.99 -0.59 0.80
Cl 3.82 0.52 1.07
H 1.15 -0.26 -1.16
H 0.22 1.35 1.28
H -1.25 2.49 -0.24
H 1.73 -0.55 1.85
H 2.51 -1.49 0.51
C -1.82 -1.21 -0.45
S -1.98 0.01 0.86
H -2.56 -1.99 -0.30
H -1.96 -0.75 -1.43
H -0.82 -1.66 -0.41

16
product, -24.8 kcal/mol relative to the reactant
C 1.10 -0.42 -0.31
C 0.12 0.51 0.32
C -0.51 1.50 -0.61
O -0.63 1.35 -1.81
C 2.32 -0.60 0.20
Cl 1.96 2.07 2.68
H 0.80 -0.93 -1.22
H 0.59 1.05 1.17
H -0.94 2.38 -0.10
H 2.62 -0.05 1.09
H 3.03 -1.27 -0.27
C -1.97 -1.23 -0.34
S -1.32 -0.32 1.08
H -2.93 -1.63 -0.04
H -2.11 -0.57 -1.20
H -1.31 -2.05 -0.61

Changing bonds at start, saddle and product (Å; atoms numbered as listed): C5–Cl6 1.84, 2.16, 3.66; C2–S13 2.79, 2.36, 1.83


CCB(C)C(O)C#C[SiH3] → CBCC.OC=C=C=[SiH2]

22
reactant, positions in Å
C -2.13 1.85 -0.18
C -1.69 0.49 -0.71
B -0.17 0.31 -1.06
C 0.80 1.50 -1.37
C 0.38 -1.18 -1.15
O 1.50 -1.40 -2.00
C 0.68 -1.49 0.26
C 0.93 -1.62 1.44
Si 1.31 -1.88 3.20
H -3.20 1.88 0.01
H -1.62 2.08 0.76
H -1.90 2.65 -0.88
H -2.01 -0.31 -0.05
H -2.20 0.29 -1.66
H 0.74 1.68 -2.45
H 0.52 2.43 -0.87
H 1.85 1.29 -1.15
H -0.39 -1.87 -1.50
H 2.17 -0.75 -1.79
H 2.74 -2.19 3.35
H 0.99 -0.66 3.95
H 0.50 -2.99 3.72

22
transition state, 63.0 kcal/mol above the reactant
C -2.14 1.59 0.66
C -1.62 0.50 -0.29
B -0.06 0.34 -0.10
C 0.94 1.39 -0.71
C 0.40 -1.52 -1.45
O 1.10 -1.02 -2.53
C 0.98 -2.14 -0.40
C 1.48 -2.49 0.71
Si 1.40 -1.63 2.21
H -3.22 1.71 0.58
H -1.90 1.35 1.70
H -1.68 2.56 0.43
H -2.15 -0.43 -0.07
H -1.87 0.77 -1.32
H 0.71 1.63 -1.75
H 0.84 2.31 -0.14
H 1.99 1.10 -0.65
H -0.64 -1.67 -1.68
H 2.02 -0.91 -2.28
H 2.62 -1.17 2.89
H 0.31 -0.23 0.94
H 0.31 -1.94 3.14

22
product, 51.3 kcal/mol relative to the reactant
C -2.48 2.01 -0.09
C -1.74 0.71 -0.46
B -0.41 0.67 0.37
C 0.88 1.41 -0.12
C 0.17 -1.71 -1.29
O 0.62 -1.09 -2.41
C 0.91 -1.95 -0.20
C 1.62 -2.21 0.80
Si 2.49 -2.31 2.28
H -3.44 2.07 -0.61
H -2.68 2.07 0.98
H -1.90 2.89 -0.37
H -2.40 -0.14 -0.23
H -1.55 0.70 -1.54
H 0.95 1.51 -1.21
H 0.82 2.43 0.28
H 1.80 0.98 0.28
H -0.86 -2.01 -1.37
H 1.54 -0.82 -2.27
H 3.94 -2.13 2.24
H -0.44 0.23 1.48
H 1.96 -3.18 3.34

Bond lengths, start to saddle to product (Å; atoms in order): B3–C5 1.60, 2.34, 2.96; Si9–H21 1.47, 2.18, 3.96; B3–H21 5.24, 1.24, 1.20